Calculated reaction energies (electronic energies, gas phase; products apart; machine-learned potential, ±0.5 kcal/mol)

Start: CN(N)/C(O)=C\S
* CN(N)C(=O)CS, energy change -24.5 kcal/mol  ([1,3] hydrogen shift)
Start: CC1N/C1=C(/Cl)CCl
* C=C(Cl)C1=NC1C.Cl, energy change 12.2 kcal/mol  (loss of hydrogen chloride)
* C[C@@H]1[C@H]2N1[C@]2(Cl)CCl, energy change 11.2 kcal/mol
Start: O=C=C1COCC(=O)C1=O
* O=C1COCC2=C1OC2=O, energy change 18.1 kcal/mol  (ring closure (ring of 4))
* C=C(O)C(=O)C(=C=O)C=O, energy change -7.9 kcal/mol
* C=C(C=O)C(=O)C(=O)C=O, energy change 5.8 kcal/mol
* O=C=C1COC=C(O)C1=O, energy change -5.1 kcal/mol  ([1,3] hydrogen shift)
* O=C=C=COCC(=O)C=O, energy change 28.1 kcal/mol
* O=C=C1C[OH+]C=C([O-])C1=O, energy change 67.2 kcal/mol  ([1,2] hydrogen shift)
Start: BN(N)C(=C)N(N)C(C)C
* CC(C)/[N+](N)=C1/C[BH2-]N1N, energy change 3.8 kcal/mol  (ring closure (ring of 4))
* BN([NH-])/C(C)=[N+](\N)C(C)C, energy change 37.0 kcal/mol  ([1,4] hydrogen shift)
* B[NH+](N)C(=[CH-])N(N)C(C)C, energy change 86.8 kcal/mol  ([1,3] hydrogen shift)